Isomers by computed energy, kcal/mol (gas phase, electronic energies; best shapes found; from a machine-learned potential)

CC1NSCCCS1  0.0
CC(N)SCCC=S  6.1 ± 0.6
CC(N)[S+]1[CH-]CCS1  27.1 ± 0.6

NC[C@@H]1CCO[C@H]1NCBr  0.0
N=C(CBr)C(CN)CCO  3.0 ± 0.7
NC[C@@H]1CCON[C@H]1CBr  29.8 ± 0.7

O=C(Cc1ccco1)C(=O)CC(F)(F)F  0.0
O=C(/C=C1\C=CCO1)C(=O)CC(F)(F)F  5.0 ± 1.1
OC1(CC(F)(F)F)O/C1=C/c1ccco1  29.8 ± 1.1

NC[C@@]12C[C@@H](N=N1)NO2  0.0
NCC1=NNC(N=O)C1  3.6 ± 0.6
N/C=C1\CC(N=O)NN1  15.4 ± 0.7
NCC1=[N+]=NC(N[O-])C1  32.1 ± 2.1
C=C(CN)/N=[NH+]/C=N/[O-]  34.6 ± 0.6

CC1(O)CC=CCC1=O  0.0
CC(=O)C1(O)CC=CC1  4.7 ± 0.4
CC(=O)C1=CCC(C)O1  9.1 ± 0.4
C=CCCC(=O)C(C)=O  14.8 ± 0.4
C=C1OCCCCC1=O  15.6 ± 0.4
C=CCOC(=C)C(C)=O  31.8 ± 0.4

CC(C)(CCl)C(=O)F  0.0
CC(C)(F)C(=O)CCl  14.1 ± 0.6
CC(C)(F)/C(O)=C\Cl  24.1 ± 0.6
C[C@@]1(F)C[C@]1(O)CCl  33.6 ± 0.6